Easiest reactions found, calculated (gas phase, no zero-point energy; products apart; closed-shell steps only; from a machine-learned potential)

reaction, barrier, reaction energy (eV)
C=C(NC)[SiH2]C>>C/N=C(/C)[SiH2]C  2.76 ± 0.02  0.00 ± 0.02
C=C(NC)[SiH2]C>>C=C([NH2+]C)[SiH-]C  2.82 ± 0.02  2.46 ± 0.02
C=C(NC)[SiH2]C>>[CH-]=C([NH2+]C)[SiH2]C  3.01 ± 0.02  2.72 ± 0.02
C=C(NC)[SiH2]C>>C=C[SiH2]C.C=N  4.10 ± 0.09  0.97 ± 0.02
C=C(NC)[SiH2]C>>C=CNC.C=[SiH2]  4.12 ± 0.02  2.28 ± 0.02